Calculated reactions (gas phase, electronic energies; closed-shell steps only)

{
  "reactant": "C=CC(S)(Cl)OC",
  "reactions_kcal_mol": [
    {
      "product": "C=CC(=S)OC.Cl",
      "barrier": 24.5,
      "error": 0.5,
      "type": "loss of hydrogen chloride"
    },
    {
      "product": "C=CC(=S)Cl.CO",
      "barrier": 41.8,
      "error": 0.5,
      "type": "loss of methanol"
    },
    {
      "product": "C/C=C(\\S)Cl.C=O",
      "barrier": 53.3,
      "error": 0.5,
      "type": "loss of formaldehyde"
    },
    {
      "product": "C/C=C(/S)Cl.C=O",
      "barrier": 53.4,
      "error": 0.5,
      "type": "loss of formaldehyde"
    },
    {
      "product": "CO[C@@]1(Cl)S[C@@H]1C",
      "barrier": 55.5,
      "error": 0.5
    },
    {
      "product": "C=C=C(Cl)OC.S",
      "barrier": 67.4,
      "error": 2.1,
      "type": "loss of hydrogen sulfide"
    },
    {
      "product": "COC/C=C(/S)Cl",
      "barrier": 70.0,
      "error": 0.5,
      "type": "[1,3] shift of a group"
    }
  ]
}

{
  "reactant": "CC[C@@H](C)[C@@H](N)C[C@H](C)S",
  "reactions_kcal_mol": [
    {
      "product": "C=CC[C@H](N)[C@H](C)CC.S",
      "barrier": 70.8,
      "error": 0.7,
      "type": "loss of hydrogen sulfide"
    },
    {
      "product": "C.CC[C@@H](C)[C@@H](N)CC=S",
      "barrier": 89.6,
      "error": 2.1,
      "type": "loss of methane"
    },
    {
      "product": "C=C[C@@H](N)C[C@H](C)S.CC",
      "barrier": 116.5,
      "error": 0.7,
      "type": "loss of ethane"
    }
  ]
}

{
  "reactant": "CC(=S)[C@@H]1CO[C@@H]1C",
  "reactions_kcal_mol": [
    {
      "product": "C=CC(C)=S.CC=O",
      "barrier": 48.8,
      "error": 2.1,
      "type": "retro-[2+2] cycloaddition"
    },
    {
      "product": "C/C=C\\C(C)=S.C=O",
      "barrier": 59.5,
      "error": 0.6,
      "type": "retro-[2+2] cycloaddition"
    },
    {
      "product": "C=CC(CO)C(C)=S",
      "barrier": 64.2,
      "error": 0.6
    }
  ]
}

{
  "reactant": "N/C=N/N([SiH2-])C=[NH2+]",
  "reactions_kcal_mol": [
    {
      "product": "N=CN([SiH3])/N=C/N",
      "barrier": 42.6,
      "error": 0.5,
      "type": "[1,4] hydrogen shift"
    }
  ]
}

{
  "reactant": "CCNNC1=CCC1C",
  "reactions_kcal_mol": [
    {
      "product": "C=C/C(=C/C)NNCC",
      "barrier": 35.5,
      "error": 0.6,
      "type": "ring opening"
    },
    {
      "product": "C=C/C(=C\\C)NNCC",
      "barrier": 40.7,
      "error": 0.7,
      "type": "ring opening"
    },
    {
      "product": "CC1CCC1=N.CC=N",
      "barrier": 45.6,
      "error": 0.8
    },
    {
      "product": "CCN/N=C1/CCC1C",
      "barrier": 75.5,
      "error": 0.7,
      "type": "[1,3] hydrogen shift"
    }
  ]
}

{
  "reactant": "OC1=C2NC[C@@H](S)[C@@]2(O)C1",
  "reactions_kcal_mol": [
    {
      "product": "C=C(O)C1=C(O)C(S)CN1",
      "barrier": 31.3,
      "error": 0.7,
      "type": "ring opening"
    },
    {
      "product": "O[C@@H]1C[C@@]2(O)[C]NC[C@H]2S1",
      "barrier": 50.6,
      "error": 0.7
    },
    {
      "product": "O=C1CC(O)=C1NCCS",
      "barrier": 61.8,
      "error": 0.7
    },
    {
      "product": "O=C[C@@]12C[C@]1(O)[C@H](S)CN2",
      "barrier": 62.0,
      "error": 0.7
    },
    {
      "product": "C[C@@]1(O)C(=C=O)NC[C@H]1S",
      "barrier": 73.5,
      "error": 0.8
    }
  ]
}